Easiest reactions found, calculated (electronic energies, gas phase; machine-learned potential, ±2 kJ/mol)

reactant: OC[C@@]1(O)CS[C@@H]1S
product: OCC(O)(C=S)CS
barrier: 159 kJ/mol
reaction energy: 23 kJ/mol

reactant: OC[C@@]1(O)CS[C@@H]1S
product: OCC(O)CSC=S
barrier: 307 kJ/mol
reaction energy: 2 kJ/mol